Computed reactions, easiest found (gas phase, electronic energies; from a machine-learned potential, ±0.8 kcal/mol)

reactant: CC1(SN)SCOC[Si]1(C)C
product: CC(=S)SCOC[Si](C)(C)N
barrier: 39.2 kcal/mol
reaction energy: -12.8 kcal/mol

reactant: CC1(SN)SCOC[Si]1(C)C
product: C=C(SN)[Si](C)(C)COCS
barrier: 61.0 kcal/mol
reaction energy: 19.4 kcal/mol

reactant: CC1(SN)SCOC[Si]1(C)C
product: C=[Si](C)C(C)(SN)SCOC
barrier: 98.9 kcal/mol
reaction energy: 46.0 kcal/mol